Lowest calculated barriers found (electronic energies, gas phase; reactants and products apart; closed-shell steps only)

Reactant: C=NC(N)C(=O)C=C(C)C
Product: C=NC(=N)C(O)C=C(C)C
Barrier: 45.6 ± 0.7 kcal/mol
Reaction energy: 6.8 ± 0.7 kcal/mol

Reactant: C=NC(N)C(=O)C=C(C)C
Product: CC(C)=CC1OCN=C1N
Barrier: 54.3 ± 0.7 kcal/mol
Reaction energy: -12.0 ± 0.7 kcal/mol

Reactant: COC1(P)CC1.N/N=C(/N)C=O
Product: COC1(POC/C(N)=N\N)CC1
Barrier: 62.7 ± 0.8 kcal/mol
Reaction energy: -23.8 ± 0.8 kcal/mol

Reactant: CC1=CC=CC(C)(O)O1
Product: CC(=O)/C=C\C=C(\C)O
Barrier: 24.8 ± 0.4 kcal/mol
Reaction energy: 4.8 ± 0.5 kcal/mol

Reactant: CC1=CC=CC(C)(O)O1
Product: C=C(O)/C=C\CC(C)=O
Barrier: 65.0 ± 0.4 kcal/mol
Reaction energy: 10.6 ± 0.4 kcal/mol

Reactant: CC1=CC=CC(C)(O)O1
Product: CC1(C)C=CC=C(O)O1
Barrier: 67.6 ± 0.4 kcal/mol
Reaction energy: 3.4 ± 0.4 kcal/mol

Reactant: C=C(S)CBr.N#CC1=C(F)C1
Product: N#C[C@@H]1C[C@@]1(F)CC(=S)CBr
Barrier: 14.9 ± 0.8 kcal/mol
Reaction energy: -57.8 ± 0.8 kcal/mol

Reactant: C=C(S)CBr.N#CC1=C(F)C1
Product: N#C[C@@]1(CC(=S)CBr)C[C@H]1F
Barrier: 16.4 ± 0.8 kcal/mol
Reaction energy: -55.3 ± 0.8 kcal/mol

Reactant: C=C(S)CBr.N#CC1=C(F)C1
Product: N#C[C@@H]1C[C@@]1(F)C/C(S)=C/Br
Barrier: 16.9 ± 0.8 kcal/mol
Reaction energy: -55.7 ± 0.8 kcal/mol

Reactant: C=C(S)CBr.N#CC1=C(F)C1
Product: N#C[C@@]1(C/C(S)=C/Br)C[C@H]1F
Barrier: 24.2 ± 0.8 kcal/mol
Reaction energy: -53.0 ± 0.8 kcal/mol

Reactant: O=CC1(P)CCO1
Product: O=CC(=P)CCO
Barrier: 44.4 ± 0.5 kcal/mol
Reaction energy: -14.5 ± 0.5 kcal/mol

Reactant: O=CC1(P)CCO1
Product: C=C(P)C=O.C=O
Barrier: 52.0 ± 2.1 kcal/mol
Reaction energy: 7.5 ± 0.5 kcal/mol

Reactant: O=CC1(P)CCO1
Product: O=CC1=[PH2]CCO1
Barrier: 57.5 ± 2.1 kcal/mol
Reaction energy: 17.7 ± 0.5 kcal/mol

Reactant: O=CC1(P)CCO1
Product: C=C.O=CC(=O)P
Barrier: 65.6 ± 0.5 kcal/mol
Reaction energy: 8.2 ± 0.5 kcal/mol

Reactant: O=CC1(P)CCO1
Product: O=C=C(P)CCO
Barrier: 71.0 ± 0.5 kcal/mol
Reaction energy: -13.6 ± 0.5 kcal/mol

Reactant: CC1=C(N)SNC1
Product: CC1CN=S=C1N
Barrier: 53.6 ± 0.5 kcal/mol
Reaction energy: 22.1 ± 0.5 kcal/mol

Reactant: CC1=C(N)SNC1
Product: C=C1CNSC1=N.[H][H]
Barrier: 66.1 ± 0.6 kcal/mol
Reaction energy: 34.6 ± 0.5 kcal/mol

Reactant: CC1=C(N)SNC1
Product: CC(=C=[NH2+])CN[S-]
Barrier: 66.4 ± 2.1 kcal/mol
Reaction energy: 58.3 ± 2.1 kcal/mol